[1,3] hydrogen shift: 15 computed examples (electronic energies, gas phase; closed-shell steps only; ±3 kJ/mol)

barrier, reaction energy in kJ/mol
C=C(O)NCSC>>CSCNC(C)=O  172  -108
C=C=C(O)[C@@]1(C)C[C@@H]1C>>C=CC(=O)[C@@]1(C)C[C@@H]1C  180  -112
N=NCCSCC(N)=O>>N=NCCSCC(=N)O  225  +67
COC(Cl)(SC)C(=S)CO>>COC(Cl)(SC)/C(S)=C\O  245  -13
CN[C@@H](C)[C@@H](F)Br>>C[NH2+]C(C)[C-](F)Br  256  +237
O/C=C1\CCCS1>>O=CC1CCCS1  257  -36
C=C(N)CC(CC)[SiH2]OC>>CCC(CC(C)=N)[SiH2]OC  262  -18
BC/C=C(/C)O>>BCCC(C)=O  265  -42
C=NC(O)=C=C(C)C(C)C>>C=N/C(O)=C\C(=C)C(C)C  272  -60
N=NCCSCC(N)=O>>N=NCCS/C=C(\N)O  280  +81
CC(=N)CCSO>>C/C(N)=C\CSO  291  +24
C=C(N)CC(CC)[SiH2]OC>>[CH-]=C([NH3+])CC(CC)[SiH2]OC  312  +288
CN1SCC(=O)C1S>>CN1SC=C(O)C1S  321  +41
CN[C@@H]1C(=O)S[C@@H]2O[C@]12C>>CNC1=C(O)S[C@@H]2O[C@]12C  336  +64
C#CC(OCC)C(=N)CC>>C#C/C(OCC)=C(\N)CC  375  -10